Isomers by computed energy, kcal/mol (gas phase, electronic energies; best shapes found; machine-learned potential, ±0.5 kcal/mol)

isomer,energy
CSC(N)CSN,0.0
C[NH2+]C([S-])CSN,17.9
CSC([NH3+])[CH-]SN,43.9